Easiest reactions found, calculated (electronic energies, gas phase; products apart; machine-learned potential, ±0.5 kcal/mol)

reaction, reaction energy, barrier (kcal/mol)
C#CC(CC)(CC)C(=C)CC>>C=C.C=C=C(CC)C(=C)CC  +19.5  53.6